Calculated reactions, lowest barriers found (electronic energies, gas phase; reactants and products apart; closed-shell steps only; from a machine-learned potential)

Start: COC1(F)NCC1=O
→ COC1=NCC1=O.F: Ea = 39 ± 1 kcal/mol; ΔE = 9 ± 1 kcal/mol  (loss of hydrogen fluoride)
→ C=C=O.COC(=N)F: Ea = 58 ± 2 kcal/mol; ΔE = 3 ± 1 kcal/mol  (retro-[2+2] cycloaddition)
→ CO.O=C1CN=C1F: Ea = 63 ± 1 kcal/mol; ΔE = 22 ± 1 kcal/mol  (loss of methanol)
→ C=NC(F)([C]O)OC: Ea = 67 ± 1 kcal/mol; ΔE = 50 ± 1 kcal/mol
→ CNCC(=O)C(=O)F: Ea = 69 ± 1 kcal/mol; ΔE = -20 ± 1 kcal/mol
→ CO[C@@]1(F)N2C[C@]21O: Ea = 77 ± 1 kcal/mol; ΔE = 31 ± 1 kcal/mol
Start: N=C(N)OCO
→ C=O.NC(N)=O: Ea = 16 ± 1 kcal/mol; ΔE = 3 ± 1 kcal/mol  (loss of formaldehyde)
→ NC(=O)NCO: Ea = 53 ± 1 kcal/mol; ΔE = -16 ± 1 kcal/mol  ([1,3] shift of a group)
→ C=O.N=C(N)O: Ea = 57 ± 1 kcal/mol; ΔE = 18 ± 1 kcal/mol  (loss of formaldehyde)
→ N=C=N.OCO: Ea = 64 ± 1 kcal/mol; ΔE = 27 ± 1 kcal/mol
Start: COC(C)=C=NSC
→ C=S.COC(C)C#N: Ea = 22 ± 1 kcal/mol; ΔE = -7 ± 1 kcal/mol
→ C=O.CC#CNSC: Ea = 60 ± 1 kcal/mol; ΔE = 23 ± 1 kcal/mol  (loss of formaldehyde)
→ CS/N=C(\C)C(C)=O: Ea = 61 ± 1 kcal/mol; ΔE = -42 ± 1 kcal/mol  ([1,3] shift of a group)
Start: COCC(N)C(C)C
→ CO/C=C/C(C)C.N: Ea = 76 ± 1 kcal/mol; ΔE = 12 ± 1 kcal/mol  (loss of ammonia)
→ CO/C=C\C(C)C.N: Ea = 76 ± 1 kcal/mol; ΔE = 13 ± 1 kcal/mol  (loss of ammonia)
→ CCC.COCC=N: Ea = 106 ± 1 kcal/mol; ΔE = 20 ± 1 kcal/mol
→ CCC.CO/C=C\N: Ea = 112 ± 1 kcal/mol; ΔE = 20 ± 1 kcal/mol
Start: Br/C=C1\CCO1.CC(=N)/C=N/O
→ CC(=N)[C@@H](N=O)[C@@]1(CBr)CCO1: Ea = 35 ± 1 kcal/mol; ΔE = -7 ± 1 kcal/mol  (addition)
→ CC(=N)[C@@H](N=O)[C@@H](Br)[C@@H]1CCO1: Ea = 45 ± 2 kcal/mol; ΔE = -4 ± 1 kcal/mol  (addition)
→ CC(=N)/C=N/O[C@@H](Br)[C@@H]1CCO1: Ea = 61 ± 1 kcal/mol; ΔE = -17 ± 1 kcal/mol  (addition)
Start: CBCCCC
→ B1CCCC1.C: Ea = 42 ± 1 kcal/mol; ΔE = 6 ± 1 kcal/mol  (loss of methane)
→ CB1CCC1C.[H][H]: Ea = 50 ± 1 kcal/mol; ΔE = 33 ± 1 kcal/mol  (loss of hydrogen)
→ C.CCC1BC1: Ea = 53 ± 1 kcal/mol; ΔE = 42 ± 1 kcal/mol  (loss of methane)
Start: C#C/C=C(/C)N
→ C#CCC(=C)N: Ea = 77 ± 1 kcal/mol; ΔE = 8 ± 1 kcal/mol  ([1,3] hydrogen shift)
→ C#C[CH-]C(=C)[NH3+]: Ea = 78 ± 1 kcal/mol; ΔE = 56 ± 1 kcal/mol  ([1,3] hydrogen shift)
Start: C=N[C@@]1(N)N=CC[C@H]1C=O
→ NC1=N/CO/C=C\C/C=N\1: Ea = 29 ± 1 kcal/mol; ΔE = 7 ± 1 kcal/mol  ([3,3] sigmatropic shift)
→ C#N.NC1=NCCC1C=O: Ea = 40 ± 1 kcal/mol; ΔE = -3 ± 1 kcal/mol  (loss of hydrogen cyanide)
→ C=NC1=NC=CC1C=O.N: Ea = 49 ± 1 kcal/mol; ΔE = 17 ± 1 kcal/mol  (loss of ammonia)
→ C/N=C(N)\N=C/CC=C=O: Ea = 58 ± 1 kcal/mol; ΔE = 10 ± 1 kcal/mol